Calculated reaction energies (gas phase, no zero-point energy; products apart; from a machine-learned potential, ±3 kJ/mol)

C=C(C(N)=C=N)C(N)O

| product | reaction energy (kJ/mol) | kind |
|---|---|---|
| C/C(=C(/N)C#N)C(N)O | -132 | [1,5] hydrogen shift |
| C=C(C=O)C(N)=C=N.N | 29 | loss of ammonia |
| C=C1[C@@H](N)C(=N)O[C@@H]1N | -124 |  |
| C=C(C=N)C(N)=C=N.O | 42 | loss of water |